Lowest calculated barriers found (gas phase, no zero-point energy; products apart; closed-shell steps only)

Reactions of CNCC(Cl)OC
→ CN/C=C/OC.Cl: ΔE 77 ± 2 kJ/mol; activation energy 170 ± 2 kJ/mol
→ CCl.CNCC=O: ΔE 32 ± 2 kJ/mol; activation energy 308 ± 2 kJ/mol


Reactions of CCC/C=C(C)/C=C/CO
→ CCCC/C(C)=C\C1CO1: ΔE 68 ± 2 kJ/mol; activation energy 312 ± 2 kJ/mol
→ CCC/C=C(\C)CCC=O: ΔE -29 ± 2 kJ/mol; activation energy 322 ± 2 kJ/mol


Reactions of C=C(N)SCCCC
→ C=CCC.CC(N)=S: ΔE 29 ± 2 kJ/mol; activation energy 173 ± 2 kJ/mol
→ CCCCSC(C)=N: ΔE -34 ± 2 kJ/mol; activation energy 246 ± 2 kJ/mol
→ C=C=N.CCCCS: ΔE 120 ± 2 kJ/mol; activation energy 265 ± 2 kJ/mol
→ C=C(N)S.C=CCC: ΔE 99 ± 2 kJ/mol; activation energy 288 ± 9 kJ/mol
→ C#CN.CCCCS: ΔE 179 ± 2 kJ/mol; activation energy 348 ± 2 kJ/mol
→ C[C@@H]1CCS[C@@]1(C)N: ΔE -70 ± 2 kJ/mol; activation energy 354 ± 9 kJ/mol
→ C[C@@H]1CCS[C@]1(C)N: ΔE -77 ± 2 kJ/mol; activation energy 387 ± 2 kJ/mol